Calculated reaction energies (gas phase, electronic energies; products apart; closed-shell steps only)

{
 "reactant": "C[C@H]1C=C[C@](N)(CP)O1",
 "reactions_kcal_mol": [
  {
   "product": "C=P.CC1CC=C(N)O1",
   "reaction_energy": 24.2,
   "error": 0.6
  },
  {
   "product": "CC(O)/C=C\\C(=N)CP",
   "reaction_energy": 9.2,
   "error": 0.6
  },
  {
   "product": "CC(O)/C=C\\C(N)=C\\P",
   "reaction_energy": 9.5,
   "error": 0.6
  },
  {
   "product": "CC(=O)C/C=C(/N)CP",
   "reaction_energy": -1.4,
   "error": 0.6
  },
  {
   "product": "CC1C=CC(=N)O1.CP",
   "reaction_energy": 8.2,
   "error": 0.6
  }
 ]
}

{
 "reactant": "CC(=O)C1=NCCNN1C",
 "reactions_kcal_mol": [
  {
   "product": "C=N.C=N/C(=N/C)C(C)=O",
   "reaction_energy": 22.7,
   "error": 0.7,
   "type": "retro-[4+2] cycloaddition"
  },
  {
   "product": "C/N=C(/NCC=N)C(C)=O",
   "reaction_energy": -8.9,
   "error": 0.7
  },
  {
   "product": "C=N/C(=N\\CCN)C(C)=O",
   "reaction_energy": -4.6,
   "error": 0.7
  },
  {
   "product": "C=C(O)C1=NCCNN1C",
   "reaction_energy": 12.6,
   "error": 0.7,
   "type": "[1,3] hydrogen shift"
  },
  {
   "product": "C=NC(C(C)=O)N(C)N=C",
   "reaction_energy": 22.4,
   "error": 0.7
  },
  {
   "product": "C/C(O)=C1\\N=CCNN1C",
   "reaction_energy": 9.6,
   "error": 0.7,
   "type": "[1,5] hydrogen shift"
  }
 ]
}

{
 "reactant": "CCCC(C)(O)S",
 "reactions_kcal_mol": [
  {
   "product": "CCCC(C)=S.O",
   "reaction_energy": 11.4,
   "error": 0.5,
   "type": "loss of water"
  },
  {
   "product": "CCCC(C)=O.S",
   "reaction_energy": 7.9,
   "error": 0.5,
   "type": "loss of hydrogen sulfide"
  },
  {
   "product": "C=C(O)CCC.S",
   "reaction_energy": 19.3,
   "error": 0.5,
   "type": "loss of hydrogen sulfide"
  },
  {
   "product": "C=C(S)CCC.O",
   "reaction_energy": 15.5,
   "error": 0.5,
   "type": "loss of water"
  },
  {
   "product": "CC(O)=S.CCC",
   "reaction_energy": 7.4,
   "error": 0.5
  },
  {
   "product": "CCC(C)(O)CS",
   "reaction_energy": -0.6,
   "error": 0.5
  }
 ]
}

{
 "reactant": "O=C1CCC1",
 "reactions_kcal_mol": [
  {
   "product": "C=C.C=C=O",
   "reaction_energy": 25.9,
   "error": 0.2,
   "type": "retro-[2+2] cycloaddition"
  },
  {
   "product": "OC1=CCC1",
   "reaction_energy": 14.5,
   "error": 0.2
  },
  {
   "product": "CCC=C=O",
   "reaction_energy": 1.3,
   "error": 0.2
  },
  {
   "product": "C1CC12CO2",
   "reaction_energy": 40.2,
   "error": 0.2
  },
  {
   "product": "O[C@@]12C[C@@H]1C2",
   "reaction_energy": 41.7,
   "error": 0.2
  }
 ]
}

{
 "reactant": "CCC1=NOOCC1",
 "reactions_kcal_mol": [
  {
   "product": "CC/C(CC=O)=N/O",
   "reaction_energy": -53.2,
   "error": 0.6
  },
  {
   "product": "C=C(CC)N=O.C=O",
   "reaction_energy": -8.3,
   "error": 0.6,
   "type": "retro-[4+2] cycloaddition"
  },
  {
   "product": "CCC(CC=O)N=O",
   "reaction_energy": -35.4,
   "error": 0.6
  }
 ]
}

{
 "reactant": "C[C@H]1C[C@@]1(CC(O)(F)F)PO",
 "reactions_kcal_mol": [
  {
   "product": "C[C@H]1C[C@@]1(CC(=O)F)PO.F",
   "reaction_energy": 4.5,
   "error": 0.8,
   "type": "loss of hydrogen fluoride"
  },
  {
   "product": "CCC/C(CC(O)(F)F)=P/O",
   "reaction_energy": -11.1,
   "error": 0.8
  },
  {
   "product": "C=C(CC(O)(F)F)C(C)PO",
   "reaction_energy": -4.8,
   "error": 0.8
  },
  {
   "product": "C[C@H]1C[C@@]1(/C=C(/O)F)PO.F",
   "reaction_energy": 28.7,
   "error": 0.8,
   "type": "loss of hydrogen fluoride"
  },
  {
   "product": "CC(C)/C(CC(O)(F)F)=P/O",
   "reaction_energy": -12.2,
   "error": 0.8
  },
  {
   "product": "CC(O)(F)F.CC1C/C1=P\\O",
   "reaction_energy": 23.6,
   "error": 0.8
  }
 ]
}

{
 "reactant": "C=NB(C#CC(O)CC)CC",
 "reactions_kcal_mol": [
  {
   "product": "C#[N+][B-](=C=CC(O)CC)CC",
   "reaction_energy": 34.2,
   "error": 0.8,
   "type": "[1,5] hydrogen shift"
  },
  {
   "product": "C=C.C=NB(C=C=CO)CC",
   "reaction_energy": 33.2,
   "error": 0.8,
   "type": "loss of ethylene"
  },
  {
   "product": "C#CB(CC)N=C.CCC=O",
   "reaction_energy": 16.4,
   "error": 0.8
  },
  {
   "product": "C=NB(C#CC=O)CC.CC",
   "reaction_energy": 16.3,
   "error": 0.8,
   "type": "loss of ethane"
  }
 ]
}

{
 "reactant": "N=C=NCC1C[O+]1[B-](F)(F)F",
 "reactions_kcal_mol": [
  {
   "product": "N=C=NCC(F)COB(F)F",
   "reaction_energy": -8.0,
   "error": 0.8
  },
  {
   "product": "N#CNCC1C[O+]1[B-](F)(F)F",
   "reaction_energy": -1.8,
   "error": 0.8
  }
 ]
}